Calculated relative energies of isomers, kcal/mol (gas phase, no zero-point energy; best shapes found; from a machine-learned potential)

| isomer | energy |
|---|---|
| C=CCCC(=O)Cl | 0.0 |
| C[C@@H]1C[C@H]1C(=O)Cl | 1.5 ± 0.5 |
| C[C@@H]1C[C@@H]1C(=O)Cl | 2.5 ± 0.5 |
| CC1CC=C(Cl)O1 | 7.5 ± 0.5 |

---

| isomer | energy |
|---|---|
| CCc1ccccc1 | 0.0 |
| CC=C1C=CCC=C1 | 27.0 ± 0.3 |
| C1=CC2(C=CC1)CC2 | 40.1 ± 0.3 |
| CC[C@]12[C@@H]3[C@H]1C=C[C@@H]32 | 72.9 ± 0.4 |
| CCC1=C=CC=CC1 | 75.9 ± 0.3 |

---

| isomer | energy |
|---|---|
| C=C1CCC(C)N1CCl | 0.0 |
| C=C1CCCCN1CCl | 1.0 ± 0.6 |
| C/C=C/C/C(C)=N/CCl | 16.0 ± 0.6 |
| C=CCCC(=C)NCCl | 17.8 ± 0.6 |
| C=CCC/C(C)=N/CCl | 18.1 ± 0.6 |
| CC1=[N+](CCl)[C-](C)CC1 | 39.3 ± 0.7 |
| C=C1[CH-]CC(C)[NH+]1CCl | 61.1 ± 0.7 |

---

| isomer | energy |
|---|---|
| C[C@@H]1OCB[C@H]1Cl | 0.0 |
| BC(C)(Cl)C(C)=O | 3.0 ± 0.5 |
| B/C(Cl)=C(/C)OC | 18.4 ± 0.5 |
| CC1=[O+]C[BH2-]C1Cl | 20.1 ± 0.5 |

---

| isomer | energy |
|---|---|
| C=CCC(=O)C(C)=N | 0.0 |
| CC1=NO[C@@]12C[C@H]2C | 54.9 ± 0.6 |
| C=CCC1=C(C)NO1 | 61.8 ± 0.6 |
| C=C1NO[C@@]12C[C@H]2C | 70.2 ± 0.6 |

---

| isomer | energy |
|---|---|
| [SiH3]CCc1ccc(Cl)cc1 | 0.0 |
| ClC1=CC2[SiH2]CCC2=CC1 | 9.9 ± 0.7 |
| ClC1=CCC2=CC1[SiH2]CC2 | 44.5 ± 0.8 |

---

| isomer | energy |
|---|---|
| C=CC1=PS[C@@H](C)[C@@H](O)CS1 | 0.0 |
| C=C=C1PS[C@@H](C)[C@@H](O)CS1 | 15.9 ± 0.8 |
| C=[C-]C1=PSC(C)C(O)C[SH+]1 | 62.8 ± 0.8 |

---

| isomer | energy |
|---|---|
| C=N/C(=C\N)N=C(C)C | 0.0 |
| C=NC(C=N)NC(=C)C | 6.1 ± 0.6 |
| C=N[C@@H]1[C@H](N)N1C(=C)C | 22.5 ± 0.6 |

---

| isomer | energy |
|---|---|
| N/C=C/C#CC#CCl | 0.0 |
| N=CCC#CC#CCl | 4.6 ± 0.6 |
| N=CC=C=CC#CCl | 4.9 ± 0.6 |

---

| isomer | energy |
|---|---|
| COc1ccc(CCC(C)=O)cc1 | 0.0 |
| COc1ccc(CCCC=O)cc1 | 6.6 ± 0.5 |
| COc1ccc(C/C=C\CO)cc1 | 20.7 ± 0.5 |
| COc1ccc(CCC2CO2)cc1 | 28.6 ± 0.5 |